Lowest calculated barriers found (gas phase, electronic energies; reactants and products apart; closed-shell steps only; ±0.6 kcal/mol)

product, barrier, reaction energy (kcal/mol)

Reactions of CO/C=C(/Cl)[C@H]1O[C@]1(C)O
CO/C=C(/Cl)C(O)C(C)=O	36	-21
CO/C=C(/Cl)COC(C)=O	56	-29

* * *

Reactions of PC(Cl)=C=CCl.PC1=CCC1
P=C1CC[C@H]1[C@](P)(Cl)/C=C\Cl	19	-40  (addition)
P[C@]12CC[C@H]1[PH2]=C(Cl)/C2=C\Cl	26	-27  ([3+2] cycloaddition)
PC1=CC[C@H]1[C@](P)(Cl)/C=C\Cl	29	-38  (addition)

* * *

Reactions of N=C1CC(=O)C(Cl)C1
Cl.N=C1C=CC(=O)C1	58	8  (loss of hydrogen chloride)
NC1=CC(Cl)C(=O)C1	70	-2  ([1,3] hydrogen shift)
N=C1C=C(O)C(Cl)C1	70	1  ([1,3] hydrogen shift)
NC1=CC(=O)C(Cl)C1	71	-10
N=C1CC(=O)CC1Cl	73	-1
N=C1CC(O)=C(Cl)C1	79	5  ([1,3] hydrogen shift)
CC(=O)C(Cl)CC#N	92	-2
CC(Cl)C(=O)CC#N	95	-2